Easiest reactions found, calculated (gas phase, electronic energies; relative to separate molecules; products in contact; closed-shell steps only)

**CS(=O)CC(=O)F.[CH2-][S+](C)C**
→ CS(=O)/C=C(/[O-])F.C[S+](C)C: activation energy 2 ± 3 kJ/mol   ΔE -81 ± 3 kJ/mol  (hydrogen transfer between molecules)
→ CS(=O)/C=C(\[O-])F.C[S+](C)C: activation energy 11 ± 3 kJ/mol   ΔE -109 ± 3 kJ/mol  (hydrogen transfer between molecules)
→ [CH2-][S+](C)CC(O)(F)CS(C)=O: activation energy 343 ± 3 kJ/mol   ΔE -50 ± 3 kJ/mol  (addition)

* * *

**C=C1COC(C)C/C1=C\Cl**
→ C=C(C)/C(=C/Cl)CC(C)=O: activation energy 259 ± 3 kJ/mol   ΔE -19 ± 3 kJ/mol
→ C=COCC(=C)C(=C)CCl: activation energy 285 ± 3 kJ/mol   ΔE +98 ± 3 kJ/mol
→ C=CC/C(=C\Cl)C(=C)CO: activation energy 299 ± 3 kJ/mol   ΔE +69 ± 3 kJ/mol
→ C[C@]12CO[C@H](C/C1=C\Cl)C2: activation energy 329 ± 9 kJ/mol   ΔE -36 ± 3 kJ/mol
→ C=C(C=O)/C(=C/Cl)CCC: activation energy 383 ± 9 kJ/mol   ΔE +17 ± 3 kJ/mol

* * *

**N[C@]12BN[C@H]1C2.O=NCC(S)S**
→ N[C@H]1C[C@@H]1NBC(S)(S)CN=O: activation energy 184 ± 4 kJ/mol   ΔE -177 ± 4 kJ/mol